Lowest calculated barriers found (gas phase, electronic energies; reactants and products apart; closed-shell steps only; machine-learned potential)

C=N[C@@]1(C)C[C@H]1C(O)(O)F
* C[C@]1(NCF)C[C@H]1C(=O)O, barrier 1.48 ± 0.03 eV, ΔE -0.49 ± 0.03 eV
* C=N[C@@]1(C)C[C@H]1C(=O)O.F, barrier 1.77 ± 0.03 eV, ΔE 0.14 ± 0.03 eV
* CC1=NCCC1C(O)(O)F, barrier 2.19 ± 0.03 eV, ΔE -1.12 ± 0.03 eV
* C=NC1(C)C/C1=C(/O)F.O, barrier 3.66 ± 0.03 eV, ΔE 1.94 ± 0.03 eV

* * *

CC(C#N)CO.O=C1BCCP1
* CC(CO)C(=N)P1CCBC1=O, barrier 2.23 ± 0.04 eV, ΔE -0.43 ± 0.04 eV

* * *

CC(C)(OC(=O)Cl)C(=O)C=S
* C=C(C)C(=O)C=S.O=C(O)Cl, barrier 1.94 ± 0.03 eV, ΔE 0.69 ± 0.03 eV
* CC(C)(OC(=O)Cl)C1SC1=O, barrier 2.16 ± 0.03 eV, ΔE -0.09 ± 0.03 eV
* CC1(C)OC(O)(Cl)OC1=C=S, barrier 2.75 ± 0.03 eV, ΔE 0.87 ± 0.03 eV
* CC1(C)OC2(Cl)OSC=C1O2, barrier 2.77 ± 0.03 eV, ΔE 1.91 ± 0.03 eV
* CC(C)(OC(=O)Cl)C(O)=C=S, barrier 2.94 ± 0.09 eV, ΔE 0.67 ± 0.03 eV
* CC1(C)OC2(Cl)O[S+]3[CH-]C31O2, barrier 3.08 ± 0.03 eV, ΔE 3.06 ± 0.03 eV
* CC1(C)OC(Cl)OC(=S)C1=O, barrier 3.10 ± 0.03 eV, ΔE 0.26 ± 0.03 eV

* * *

C=C(C)/N=C(/NC)PC
* CN/C(N=C(C)C)=P/C, barrier 1.40 ± 0.03 eV, ΔE -0.07 ± 0.03 eV
* C.C=C=N/C(NC)=P\C, barrier 3.49 ± 0.03 eV, ΔE 1.43 ± 0.03 eV
* C=C(C)N=C=NC.CP, barrier 3.53 ± 0.03 eV, ΔE 1.12 ± 0.03 eV
* CNC1N=C(C)CCP1, barrier 4.18 ± 0.03 eV, ΔE -0.24 ± 0.03 eV

* * *

NC1COC(F)=N1
* NC1CN1C(=O)F, barrier 2.43 ± 0.02 eV, ΔE 0.30 ± 0.02 eV
* C/C(N)=N\C(=O)F, barrier 2.61 ± 0.02 eV, ΔE -1.06 ± 0.02 eV
* N=CCOC(=N)F, barrier 2.85 ± 0.02 eV, ΔE 0.45 ± 0.02 eV
* Fc1ncco1.N, barrier 2.88 ± 0.02 eV, ΔE 0.42 ± 0.02 eV
* CO/C(F)=N\C=N, barrier 3.37 ± 0.02 eV, ΔE 0.65 ± 0.02 eV

* * *

C#CC(=O)CCCl
* C=C=C=O.C=CCl, barrier 2.38 ± 0.02 eV, ΔE 1.34 ± 0.02 eV
* C#CC(=O)C=C.Cl, barrier 2.63 ± 0.02 eV, ΔE 0.74 ± 0.02 eV
* C=C.O=C=C=CCl, barrier 2.86 ± 0.02 eV, ΔE 1.24 ± 0.02 eV
* C#C/C(O)=C/CCl, barrier 3.01 ± 0.02 eV, ΔE 0.32 ± 0.02 eV

* * *

CCP(C)N([SiH3])C(C)CO
* C/C=P/C.CC(CO)N[SiH3], barrier 2.95 ± 0.03 eV, ΔE 1.42 ± 0.03 eV
* C=C(C)N([SiH3])P(C)CC.O, barrier 3.18 ± 0.03 eV, ΔE 0.36 ± 0.03 eV
* C/C=C/O.CCP(C)N[SiH3], barrier 3.51 ± 0.03 eV, ΔE 0.58 ± 0.03 eV
* C=O.CCN([SiH3])P(C)CC, barrier 4.15 ± 0.03 eV, ΔE 0.91 ± 0.03 eV
* C=CN([SiH3])P(C)CC.CO, barrier 5.10 ± 0.03 eV, ΔE 1.03 ± 0.03 eV

* * *

CNC1CC1=C=O
* C/N=C/CC=C=O, barrier 1.15 ± 0.02 eV, ΔE -0.93 ± 0.02 eV
* C=[NH+]C1C/C1=C\[O-], barrier 2.11 ± 0.02 eV, ΔE 1.74 ± 0.02 eV